Calculated reactions, lowest barriers found (gas phase, no zero-point energy; reactants and products apart; machine-learned potential)

O[C@H]1C[C@@]1(O)Br

| product | reaction energy (eV) | barrier (eV) |
|---|---|---|
| Br.C=C(O)C=O | -0.42 ± 0.02 | 1.15 ± 0.02 |
| Br.O=C1CC1O | +1.05 ± 0.02 | 1.63 ± 0.02 |

C#CC(=N)OC(C)(P)CC

| product | reaction energy (eV) | barrier (eV) |
|---|---|---|
| C#CC(N)=O.C/C=C(/C)P | +0.06 ± 0.03 | 1.83 ± 0.03 |
| C=C1PC(C)(CC)OC1=N | -1.80 ± 0.03 | 2.33 ± 0.09 |
| C=C1N=C1OC(C)(P)CC | +0.74 ± 0.03 | 4.06 ± 0.03 |
| CC1(P)CCC=C=C(N)O1 | +0.05 ± 0.03 | 4.34 ± 0.03 |

C=CSCCF.CCC12CN1P2

| product | reaction energy (eV) | barrier (eV) |
|---|---|---|
| CC[C@]12CN1P2[C@@H](C)SCCF | -1.23 ± 0.04 | 1.48 ± 0.04 |

CC1=C(C#CCl)C1

| product | reaction energy (eV) | barrier (eV) |
|---|---|---|
| C=C1CC1=C=CCl | -0.23 ± 0.02 | 2.17 ± 0.02 |
| C=CC(=C)C#CCl | -1.26 ± 0.02 | 2.91 ± 0.02 |
| CC1=CC1=C=CCl | -0.05 ± 0.02 | 3.32 ± 0.02 |